Lowest calculated barriers found (gas phase, electronic energies; reactants and products apart)

reaction, barrier, reaction energy (kJ/mol)
CC1=CC(=O)C=CC1=O.CS>>CSC1(O)C=CC(=O)C=C1C,142 ± 9,-35 ± 3
CC1=CC(=O)C=CC1=O.CS>>CSC1(C)CC(=O)C=CC1=O,188 ± 3,-71 ± 3
CC1=CC(=O)C=CC1=O.CS>>CSC1CC(=O)C(C)=CC1=O,198 ± 3,-71 ± 3
CC1=CC(=O)C=CC1=O.CS>>CS[C@@H]1C(=O)C=CC(=O)[C@H]1C,202 ± 3,-65 ± 3
C=C=C1CP1.OC1OC(=S)O1>>O[C@H]1O[C@]2(O1)SC/C2=C1\CP1,140 ± 9,-101 ± 4
C=C=C1CP1.OC1OC(=S)O1>>C=C=C1CP1[C@]1(S)O[C@@H](O)O1,148 ± 4,-33 ± 3
CC(C)(C)[O+]1C[C@@H]1[C@H]1CN1>>CC(C)(C)OC1C[NH+]2CC12,90 ± 3,-98 ± 3
O=C(O)[C@@H](CCl)N[C@H]1CO1>>O=C(O)C(CCl)/N=C/CO,149 ± 3,-60 ± 3
O=C(O)[C@@H](CCl)N[C@H]1CO1>>CC(=O)NC(CCl)C(=O)O,271 ± 9,-190 ± 3
O=C(O)[C@@H](CCl)N[C@H]1CO1>>O=C(O)[C@@H](CCl)N[C@H]1[CH-][OH+]1,288 ± 3,245 ± 3
O=C(O)[C@@H](CCl)N[C@H]1CO1>>OC(O)=C(CCl)NC1CO1,335 ± 3,100 ± 3
O=C(O)[C@@H](CCl)N[C@H]1CO1>>ClCCNC1CO1.O=C=O,342 ± 3,-29 ± 3
C=P.O=C1C=CC(=O)C(C(F)F)=C1>>O=C1C=CC2=C(C(F)F)C1CPO2,133 ± 4,46 ± 4
C=P.O=C1C=CC(=O)C(C(F)F)=C1>>O=C1C=CC2=C(C(F)F)C1PCO2,157 ± 4,110 ± 4
C=P.O=C1C=CC(=O)C(C(F)F)=C1>>O=C1C=C(C(F)F)C2=CC1PCO2,165 ± 4,95 ± 4
Cl/C(Br)=C1\CP1.N#CP1CCN1>>ClC(Br)(/N=C/P1CCN1)C1=PC1,141 ± 4,10 ± 4
Cl/C(Br)=C1\CP1.N#CP1CCN1>>N=C(P1CCN1)C(Cl)(Br)C1=CP1,184 ± 4,17 ± 4